Calculated reaction energies (gas phase, no zero-point energy; relative to separate molecules; products apart, ions in contact; closed-shell steps only)

From C=C1SN2OC12.C=COCBO
* C=COC[BH-](O)OC1N=[S+]C1=C, energy change -6.6 ± 0.8 kcal/mol

* * *

From C[C@]12C=C[C@H]([C@H]1O)[C@H]2F
* C[C@H]1C=C[C@H](C=O)[C@H]1F, energy change -28.1 ± 0.6 kcal/mol

* * *

From CN(S)[C@H]1C[Si@@H]1C
* C/N=C\C[SiH](C)S, energy change -52.7 ± 0.5 kcal/mol
* C[NH+](S)C1C[Si-]1C, energy change +39.7 ± 0.5 kcal/mol  ([1,3] hydrogen shift)
* C[SiH-]CC[N+](C)=S, energy change +16.5 ± 2.1 kcal/mol

* * *

From CC/N=C1/C=C(OC)CC1
* COC1C=C(N2CC2)CC1, energy change +28.6 ± 0.7 kcal/mol

* * *

From CN(C)CC(=[NH2+])[N+](=O)[O-]
* C[NH+](C)CC(=N)[N+](=O)[O-], energy change -18.0 ± 0.7 kcal/mol  ([1,4] hydrogen shift)
* CN(C)CC(=N)[N+](=O)O, energy change +16.1 ± 0.6 kcal/mol  ([1,4] hydrogen shift)
* CN(C)/C=C(\N)[N+](=O)O, energy change -19.1 ± 0.6 kcal/mol  ([1,4] hydrogen shift)
* CN1CC(=[NH2+])C1.O=NO, energy change -0.9 ± 0.6 kcal/mol

* * *

From C[C@H]1N[C@@](F)(S)CO1
* CC1NC(=S)CO1.F, energy change -2.9 ± 0.6 kcal/mol  (loss of hydrogen fluoride)
* C[C@H]1[NH2+][C@@](F)([S-])CO1, energy change +19.4 ± 0.6 kcal/mol  ([1,3] hydrogen shift)
* CC1NC(S)=CO1.F, energy change +15.1 ± 0.6 kcal/mol  (loss of hydrogen fluoride)
* CC1N=C(F)CO1.S, energy change +12.3 ± 0.6 kcal/mol  (loss of hydrogen sulfide)
* C/C=N/C(F)(S)CO, energy change +7.2 ± 0.6 kcal/mol

* * *

From C=COBC(C)O
* C=COC(C)BO, energy change -4.7 ± 0.5 kcal/mol
* BOC=C.C=CO, energy change +28.9 ± 0.5 kcal/mol
* C[C@H]1OB[C@H](C)O1, energy change -19.0 ± 0.5 kcal/mol
* C=CBOC=C.O, energy change +8.1 ± 0.5 kcal/mol  (loss of water)
* CC1BOCCO1, energy change -10.3 ± 0.5 kcal/mol
* C#C.CC(O)BO, energy change +26.8 ± 0.5 kcal/mol  (loss of acetylene)

* * *

From N#Cp1onc([O-])c1=[NH2+].O=C(Cl)C(F)=S
* N#Cp1onc(OSC(F)C(=O)Cl)c1=N, energy change -12.8 ± 1.1 kcal/mol  (addition)

* * *

From Cc1coc(O)c1.O=C1[C@@H]2C=N[C@H]12
* Cc1coc(O[C@@]2(O)[C@H]3N=C[C@H]32)c1, energy change -16.9 ± 0.9 kcal/mol  (addition)

* * *

From CC(=O)CCC=[NH2+]
* CC(=[OH+])C/C=C\N, energy change +20.9 ± 0.5 kcal/mol  ([1,4] hydrogen shift)
* CC1(O)CCC=[NH+]1, energy change -2.1 ± 0.5 kcal/mol
* CC(=[OH+])CCC=N, energy change +33.1 ± 0.5 kcal/mol  ([1,6] hydrogen shift)
* C.O=C1CCC=[NH+]1, energy change +13.6 ± 0.5 kcal/mol  (loss of methane)
* C=C(O)CCC=[NH2+], energy change +11.9 ± 0.5 kcal/mol  ([1,3] hydrogen shift)
* [NH3+]C1CCC(=O)C1, energy change +2.9 ± 0.5 kcal/mol
* C/C(O)=C/CC=[NH2+], energy change +9.1 ± 0.5 kcal/mol  ([1,3] hydrogen shift)
* CCC(C)=[OH+].[C-]#[NH+], energy change +31.3 ± 0.5 kcal/mol

* * *

From C=C=C(CCl)C(=O)C=C
* C#CC(=C)C(=O)C=C.Cl, energy change +19.7 ± 0.6 kcal/mol  (loss of hydrogen chloride)
* C#C/C(CCl)=C(/O)C=C, energy change +7.3 ± 0.6 kcal/mol  ([1,5] hydrogen shift)

* * *

From C=CCC(=[NH2+])Cc1ccc(F)cc1
* C=CC.[NH+]#CCc1ccc(F)cc1, energy change +42.9 ± 0.9 kcal/mol  (loss of propene)
* [CH2+]/C=C\C(N)Cc1ccc(F)cc1, energy change +50.0 ± 0.9 kcal/mol  ([1,2] hydrogen shift)
* Fc1ccc(CC2=[NH+]CCC2)cc1, energy change -17.7 ± 0.9 kcal/mol
* C=CCC1=[NH+][C@H]2C=C(F)C=C[C@@H]2C1, energy change +27.6 ± 0.9 kcal/mol